Easiest reactions found, calculated (electronic energies, gas phase; closed-shell steps only; from a machine-learned potential, ±3 kJ/mol)

CCC#C/C(Br)=C(\C)CC

| product | barrier (kJ/mol) | reaction energy (kJ/mol) | kind |
|---|---|---|---|
| C=C(CC)C(Br)=C=CCC | 246 | +12 | [1,5] hydrogen shift |